[2+2] cycloaddition, calculated (gas phase, electronic energies; relative to separate molecules; closed-shell steps only; from a machine-learned potential)

reaction energy in kcal/mol
- C=P.NCC1C=CCC1 → NC[C@@H]1CC[C@@H]2PC[C@H]12: -29.4 ± 0.6
- C#CCSC.[C-]#[N+]C(=N)C(F)=C=O → [C-]#[N+]C(=N)C1(F)C(=O)C=C1CSC: -54.0 ± 0.9
- C=CO.CN(C)C1C=CCC1 → CN(C)[C@@H]1CC[C@@H]2C[C@H](O)[C@@H]21: -23.9 ± 0.8
- C=P(C)(C)C.FCC1C=CCC1 → CP1(C)(C)CC2CCC(CF)C21: -8.0 ± 0.8
- N=C=C1CN1.S=C=C1CS1 → N=C1[C@@]2(CN2)C(=S)[C@@]12CS2: -62.7 ± 0.7
- C#N.CSC1C=CCC1 → CS[C@@H]1CC[C@H]2N=C[C@H]21: -1.0 ± 0.6
- C#N.COC1C=CCC1 → CO[C@@H]1CC[C@@H]2N=C[C@@H]21: -1.9 ± 0.6
- C1=CCCC1.O=P(O)(O)O → OP1(O)(O)OC2CCCC21: 11.6 ± 0.7
- C=CF.CCC(C)=O → CC[C@@]1(C)OC[C@@H]1F: -3.5 ± 0.6
- BO.C1=CCCC1 → [BH2-]1[OH+][C@@H]2CCC[C@H]12: 16.9 ± 0.5
- C1=CCCC1.C=COC → CO[C@@H]1C[C@H]2CCC[C@H]21: -19.8 ± 0.4
- C=P(C)(C)C.NC1C=CCC1 → CP1(C)(C)CC2C(N)CCC21: -8.3 ± 0.8